Hydrogen shift, calculated (gas phase, electronic energies; closed-shell steps only; ±0.6 kcal/mol)

barrier, reaction energy in kcal/mol
CPc1ccc(N)cc1 → C/P=C1/C=CC(N)=CC1: 77.1, +27.3
COP1NC(=S)CS1 → COP1[NH2+]C([S-])=CS1: 80.8, +37.7
COc1ccc(PCO)cc1 → COC1=CC/C(=P\CO)C=C1: 77.3, +28.8
CPc1ccc(N)cc1 → CPC1=CCC(=N)C=C1: 80.5, +27.1
N=C(F)NC1CNC1 → N=C(F)N[C-]1C[NH2+]C1: 74.7, +52.5
CPc1ccc(N)cc1 → C/P=C1\C=CC(N)=CC1: 70.9, +29.1